Isomers, calculated energies in kJ/mol (gas phase, electronic energies; best shapes found)

| isomer | energy |
|---|---|
| CC1(S)COCSC1=O | 0 |
| O=C1SCOCC1CS | 6 ± 3 |
| CC(S)(C=O)COC=S | 45 ± 3 |
| CC1(S)COCOC1=S | 46 ± 3 |
| C[C@@]12COCS[C@]1(O)S2 | 65 ± 3 |
| CC1(COCS)SC1=O | 91 ± 3 |
| C=C(C)C(=O)SCOS | 102 ± 3 |

| isomer | energy |
|---|---|
| COC1CCC(=C=CC=O)O1 | 0 |
| COC1CCC(=C=C=CO)O1 | 74 ± 2 |
| COC(O)CC=C=C=C=CO | 159 ± 2 |
| COC(O)CCC#CC#CO | 162 ± 2 |

| isomer | energy |
|---|---|
| Cl[C@@]12CCC[C@@H](NC1)O2 | 0 |
| C/N=C/CCCC(=O)Cl | 29 ± 3 |
| C=N[C@@H]1CCC[C@@H](Cl)O1 | 50 ± 3 |
| C=NC(Cl)CCCC=O | 83 ± 3 |
| C=NC(O)CC/C=C\Cl | 121 ± 3 |
| C=NC(O)CC/C=C/Cl | 125 ± 3 |

| isomer | energy |
|---|---|
| O=C1COC(O)O1 | 0 |
| O=COC(=O)CO | 22 ± 1 |
| O=C1COOCO1 | 286 ± 1 |